Computed reactions, easiest found (gas phase, electronic energies; reactants and products apart; closed-shell steps only)

**CC(=O)C(Cl)Br.OBCC=S**
1. C=CS[C@](C)(OBO)[C@H](Cl)Br; energy change -31.8 ± 0.8 kcal/mol; Ea = -0.2 ± 0.8 kcal/mol
2. C=C(O[C@H](S)CBO)[C@H](Cl)Br; energy change -1.9 ± 0.8 kcal/mol; Ea = 32.8 ± 0.8 kcal/mol
3. C/C(O)=C(\Cl)Br.OB/C=C/S; energy change 6.2 ± 0.8 kcal/mol; Ea = 48.2 ± 0.8 kcal/mol


**CCCC(C)(N)C#N**
1. CC/C=C(/C)C#N.N; energy change 12.8 ± 0.6 kcal/mol; Ea = 76.0 ± 0.6 kcal/mol
2. CC1(N)CCCC1=N; energy change 0.1 ± 0.6 kcal/mol; Ea = 98.7 ± 0.6 kcal/mol
3. CC(=N)C#N.CCC; energy change 20.6 ± 0.6 kcal/mol; Ea = 106.7 ± 0.6 kcal/mol


**CC1CNCSC1**
1. C=NCC(C)CS; energy change 16.2 ± 0.5 kcal/mol; Ea = 50.4 ± 0.5 kcal/mol
2. CNCC(C)C=S; energy change 20.2 ± 0.5 kcal/mol; Ea = 73.2 ± 2.1 kcal/mol
3. CC(C)CNC=S; energy change -1.8 ± 0.5 kcal/mol; Ea = 81.1 ± 2.1 kcal/mol
4. CCC1CNCS1; energy change 0.3 ± 0.5 kcal/mol; Ea = 96.5 ± 0.5 kcal/mol
5. C=NCSCCC; energy change 18.8 ± 0.5 kcal/mol; Ea = 105.2 ± 0.5 kcal/mol